Easiest reactions found, calculated (electronic energies, gas phase; products apart; closed-shell steps only; from a machine-learned potential)

reaction, barrier, reaction energy (kcal/mol)
CCC(C)(F)CPC -> CC/C(C)=C/PC.F | 56.0 ± 0.6 | 16.0 ± 0.6
CCC(C)(F)CPC -> C=C(CC)CPC.F | 56.7 ± 0.6 | 17.1 ± 0.6
CCC(C)(F)CPC -> C/C=C(\C)CPC.F | 57.6 ± 0.6 | 15.8 ± 0.6
CCC(C)(F)CPC -> C=C(C)CC.CPF | 60.1 ± 0.6 | 6.9 ± 0.6
C=C([SiH2]C)C(C)PCC -> CCP1[C@@H](C)[C@]1(C)[SiH2]C | 53.6 ± 2.1 | -6.7 ± 0.6
C=C([SiH2]C)C(C)PCC -> C[SiH2][C@@H]1C[C@@H](C)P[C@@H]1C | 87.7 ± 0.6 | -17.0 ± 0.6
C=C([SiH2]C)C(C)PCC -> C.C=PC(C)C(=C)[SiH2]C | 89.7 ± 2.1 | 20.3 ± 0.6